Calculated relative energies of isomers, kcal/mol (gas phase, no zero-point energy; best shapes found; from a machine-learned potential)

C[C@H]1CS[C@@H](P)O1 < CC(O)CSC=P < C/C=C/SC(O)P < CC(CS)OC=P < C=CCSC(O)P < CC(C[S-])/[O+]=C/P
0.0, 7.6 ± 0.5, 12.7 ± 0.5, 13.6 ± 0.5, 15.8 ± 0.5, 64.0 ± 2.1

---

COC(=O)CC(C)(O)S < CO[C@]1(O)C[C@](C)(O)S1 < CO/C(O)=C\C(C)(O)S
0.0, 21.9 ± 0.6, 29.4 ± 0.6

---

O=C1CCOCO1 < O=C1COCOC1 < O=CC1COCO1 < C1OC[C@H]2O[C@H]2O1
0.0, 18.7 ± 0.3, 22.4 ± 0.3, 35.3 ± 0.3

---

CC1CC2[NH+](C1)P2[O-] < CC1(PO)CC=NC1 < C[C@]12CN[C@H](C1)P2O < CC1(PO)C=CNC1
0.0, 2.5 ± 0.6, 6.0 ± 0.6, 8.3 ± 0.6

---

CCCC(=N)CS < CCCC1(N)CS1 < CCC/C(N)=C\S < CCCC(N)C=S
0.0, 0.3 ± 0.5, 1.5 ± 0.5, 6.1 ± 0.5

---

CCCC(=S)/C=C\Cl < ClCC1SC12CCC2 < C=C(Cl)C1(S)CCC1 < SC1(/C=C\Cl)CCC1
0.0, 2.2 ± 0.6, 6.7 ± 0.6, 8.6 ± 0.6

---

C[C@]12CN=C[C@H]1[C@@H](CF)N2 < CC1(/N=C/CF)C=CNC1 < CC1(N/C=C/F)C=CNC1 < C=N/C=C\C(C)=N/CCF < C[C@]12CNC[C@H]1N2/C=C/F < C#CC(C)(CN)/N=C/CF < C=[NH+][CH-]/C=C(C)/N=C/CF
0.0, 0.8 ± 0.7, 7.1 ± 0.7, 14.1 ± 0.7, 18.4 ± 0.7, 27.3 ± 0.7, 34.9 ± 0.7

---

C[C@]1(S)CO[C@@]1(F)S < CC(OCF)=C(S)S < C=C(CO)C(F)(S)S < CC1(C(F)(S)S)CO1
0.0, 2.1 ± 0.6, 4.2 ± 0.6, 9.8 ± 0.6

---

CBC(P)(OC)OC < CBC(OC)=[PH2]OC < C[BH2-]P/C(OC)=[O+]\C
0.0, 0.2 ± 0.6, 11.8 ± 0.6

---

FC1=C(CBr)CCC1 < C=C1CCCC1(F)Br < C=C1CC[C@H](Br)[C@@H]1F < F[C@]12CCC[C@@]1(Br)C2 < C=CC(F)(Br)C(=C)C < C=CC/C(C)=C(\F)Br
0.0, 1.5 ± 0.6, 3.9 ± 0.6, 15.1 ± 0.6, 18.9 ± 0.6, 22.6 ± 0.6